[1,3] hydrogen shift: 12 computed examples (gas phase, electronic energies; closed-shell steps only; ±0.6 kcal/mol)

reaction energy, barrier in kcal/mol
CC(=O)OC/[O+]=C(/C)O → C=C(O)OC/[O+]=C(/C)O: 34, 91
CC/N=C(/N)C(C)N → CCNC(=N)C(C)N: -4, 45
CC(C)[C@@H]1N[C@H]1S(C)(=O)=O → CC(C)C1NC1=S(C)(=O)O: 58, 68
O=[N+]([O-])[C@@H]1N[C@H]1c1ccncc1 → [O-]/[N+](O)=C1\NC1c1ccncc1: 33, 68
CC(=O)O[C@@H]1N[C@@H]1Br → C=C(O)O[C@@H]1N[C@@H]1Br: 26, 76
CS(=O)C1NC1Cl → [CH2-][S+](O)C1NC1Cl: 30, 56
C[C@@H](N)/C(=C(\N)O)[C@H](N)Cl → C[C@@H](N)/C(=C(\[NH3+])[O-])[C@H](N)Cl: 18, 41
C=CN(CC)CC(C)=O → C=CN(/C=C(\C)O)CC: 9, 65
C=C[C@@](C)(N)[C@@H](F)CC(C)=S → C=C[C@@](C)(N)[C@@H](F)CC(=C)S: 5, 61
COC(=O)[C@@H]1N[C@H]1CCO → CO/C(O)=C1\NC1CCO: 43, 84
CCOCNC(C)=O → CCOC/N=C(\C)O: 15, 48
O=C1C=CCO1 → OC1=C=CCO1: 61, 81